Calculated reactions, lowest barriers found (gas phase, no zero-point energy; relative to separate molecules; products apart, ions in contact; closed-shell steps only)

Reactant: C=C(C)/C(CN)=N/CC
Product: CCN1CC(C)=C1CN
Barrier: 48.0 ± 0.6 kcal/mol
Reaction energy: 16.0 ± 0.6 kcal/mol

Reactant: C=C(C)/C(CN)=N/CC
Product: CC/N=C1\CNC1(C)C
Barrier: 65.9 ± 2.1 kcal/mol
Reaction energy: 4.5 ± 0.6 kcal/mol

* * *

Reactant: CNC(C)(N)OC(C)=C=CBr
Product: C#CC(C)=O.CNC(C)=[NH2+].[Br-]
Barrier: 8.4 ± 0.8 kcal/mol
Reaction energy: -19.1 ± 0.8 kcal/mol

* * *

Reactant: C/C=C/OC(N)N
Product: CCC=O.N=CN
Barrier: 29.3 ± 0.5 kcal/mol
Reaction energy: -0.1 ± 0.5 kcal/mol

Reactant: C/C=C/OC(N)N
Product: C/C=C/O.N=CN
Barrier: 29.8 ± 0.5 kcal/mol
Reaction energy: 8.6 ± 0.5 kcal/mol

* * *

Reactant: C=CC(C)(O)SP(C)CC
Product: C=CC(C)=O.CCP(C)S
Barrier: 40.5 ± 0.7 kcal/mol
Reaction energy: 7.9 ± 0.7 kcal/mol

Reactant: C=CC(C)(O)SP(C)CC
Product: C=CC(=C)O.CCP(C)S
Barrier: 58.1 ± 2.1 kcal/mol
Reaction energy: 17.7 ± 0.7 kcal/mol

Reactant: C=CC(C)(O)SP(C)CC
Product: CCP(C)SC(C)C(C)=O
Barrier: 59.0 ± 0.7 kcal/mol
Reaction energy: -14.4 ± 0.7 kcal/mol

Reactant: C=CC(C)(O)SP(C)CC
Product: CCP(C)S[C@@]1(C)O[C@@H]1C
Barrier: 74.1 ± 0.7 kcal/mol
Reaction energy: 9.7 ± 0.7 kcal/mol

Reactant: C=CC(C)(O)SP(C)CC
Product: C=CC(=C)SP(C)CC.O
Barrier: 74.4 ± 0.7 kcal/mol
Reaction energy: 12.7 ± 0.7 kcal/mol

Reactant: C=CC(C)(O)SP(C)CC
Product: C=C.C=CC(C)(O)SPC
Barrier: 76.5 ± 2.1 kcal/mol
Reaction energy: 32.2 ± 0.7 kcal/mol

Reactant: C=CC(C)(O)SP(C)CC
Product: C=C.CCP(C)SC(C)=O
Barrier: 83.9 ± 0.7 kcal/mol
Reaction energy: 7.0 ± 0.7 kcal/mol

Reactant: C=CC(C)(O)SP(C)CC
Product: C.C=CC(=O)SP(C)CC
Barrier: 87.1 ± 0.7 kcal/mol
Reaction energy: 2.3 ± 0.7 kcal/mol

* * *

Reactant: C=C1CC(F)=C1F
Product: CC1=CC(F)=C1F
Barrier: 82.7 ± 0.5 kcal/mol
Reaction energy: 35.2 ± 0.5 kcal/mol

Reactant: C=C1CC(F)=C1F
Product: FC1=C[C@@H]2C[C@]12F
Barrier: 84.7 ± 2.1 kcal/mol
Reaction energy: 21.5 ± 0.5 kcal/mol

Reactant: C=C1CC(F)=C1F
Product: C=C1CC1=C(F)F
Barrier: 119.7 ± 0.6 kcal/mol
Reaction energy: 16.7 ± 0.5 kcal/mol

Reactant: C=C1CC(F)=C1F
Product: C#CC1=C(F)C1.F
Barrier: 121.1 ± 0.6 kcal/mol
Reaction energy: 52.9 ± 0.5 kcal/mol

* * *

Reactant: CC1(F)CC=C(F)O1
Product: C[C@@]1(F)C[C@@H]1C(=O)F
Barrier: 48.9 ± 0.6 kcal/mol
Reaction energy: 0.6 ± 0.6 kcal/mol

Reactant: CC1(F)CC=C(F)O1
Product: C[C@@]1(F)C[C@H]1C(=O)F
Barrier: 53.2 ± 2.1 kcal/mol
Reaction energy: -1.2 ± 0.6 kcal/mol

Reactant: CC1(F)CC=C(F)O1
Product: Cc1ccc(F)o1.F
Barrier: 53.4 ± 0.6 kcal/mol
Reaction energy: 6.7 ± 0.6 kcal/mol

Reactant: CC1(F)CC=C(F)O1
Product: C=C1CC=C(F)O1.F
Barrier: 57.7 ± 0.6 kcal/mol
Reaction energy: 22.0 ± 0.6 kcal/mol

Reactant: CC1(F)CC=C(F)O1
Product: C=C(F)CCC(=O)F
Barrier: 66.9 ± 0.6 kcal/mol
Reaction energy: -7.2 ± 0.6 kcal/mol

* * *

Reactant: OC1(CCl)C=C1.S=C1CNS1
Product: O[C@@]1(CCl)C[C@@H]1SC1=CNS1
Barrier: 19.9 ± 0.8 kcal/mol
Reaction energy: -36.0 ± 0.8 kcal/mol

Reactant: OC1(CCl)C=C1.S=C1CNS1
Product: O[C@]1(CCl)[C@@H]2NCC(=S)S[C@@H]21
Barrier: 22.9 ± 0.8 kcal/mol
Reaction energy: -67.6 ± 0.8 kcal/mol

Reactant: OC1(CCl)C=C1.S=C1CNS1
Product: CNSC(=S)OC1(CCl)C=C1
Barrier: 72.4 ± 0.8 kcal/mol
Reaction energy: -24.2 ± 0.8 kcal/mol

* * *

Reactant: C/C=C/C(C)=C=C(Cl)C=O
Product: C/C=C/C1=C(C(/Cl)=C\O)C1
Barrier: 60.6 ± 0.7 kcal/mol
Reaction energy: 21.3 ± 0.7 kcal/mol

Reactant: C/C=C/C(C)=C=C(Cl)C=O
Product: C=C[C@@H]1C(C)=C1[C@H](Cl)C=O
Barrier: 66.4 ± 0.7 kcal/mol
Reaction energy: 23.8 ± 0.7 kcal/mol

Reactant: C/C=C/C(C)=C=C(Cl)C=O
Product: C=C[C@@H]1C(C)=C1[C@@H](Cl)C=O
Barrier: 67.2 ± 0.7 kcal/mol
Reaction energy: 23.6 ± 0.7 kcal/mol

* * *

Reactant: C#CC(=C=CC)[SiH](C)C
Product: C=CC1=C([SiH](C)C)C1=C
Barrier: 53.6 ± 0.6 kcal/mol
Reaction energy: 3.7 ± 0.7 kcal/mol

Reactant: C#CC(=C=CC)[SiH](C)C
Product: C=C=C(C#CC)[SiH](C)C
Barrier: 66.7 ± 0.6 kcal/mol
Reaction energy: -3.0 ± 0.6 kcal/mol

Reactant: C#CC(=C=CC)[SiH](C)C
Product: C#C/C(=C\C=C)[SiH](C)C
Barrier: 70.8 ± 0.6 kcal/mol
Reaction energy: -13.4 ± 0.6 kcal/mol

* * *

Reactant: C[C@@H](N)[C@@H]1N[C@H](N)O[C@H]1O
Product: C[C@@H](N)[C@H](NC=N)C(O)O
Barrier: 39.9 ± 0.7 kcal/mol
Reaction energy: -3.1 ± 0.7 kcal/mol

Reactant: C[C@@H](N)[C@@H]1N[C@H](N)O[C@H]1O
Product: C[C@@H](N)[C@@H](C=O)N[C@H](N)O
Barrier: 47.9 ± 0.7 kcal/mol
Reaction energy: 8.1 ± 0.7 kcal/mol

Reactant: C[C@@H](N)[C@@H]1N[C@H](N)O[C@H]1O
Product: C[C@@H](N)CN[C@H](N)OC=O
Barrier: 87.4 ± 0.7 kcal/mol
Reaction energy: -2.2 ± 0.7 kcal/mol

* * *

Reactant: FC(=S)C1NCS1
Product: FC(=S)/C=[NH+]/C[S-]
Barrier: 27.9 ± 2.1 kcal/mol
Reaction energy: 16.2 ± 2.1 kcal/mol

Reactant: FC(=S)C1NCS1
Product: C=[NH+]C([S-])C(F)=S
Barrier: 29.2 ± 0.5 kcal/mol
Reaction energy: 17.9 ± 0.5 kcal/mol

Reactant: FC(=S)C1NCS1
Product: FC(=S)/C=[NH+]\C[S-]
Barrier: 31.3 ± 2.1 kcal/mol
Reaction energy: 22.0 ± 2.1 kcal/mol

* * *

Reactant: C=C[C@@](C)(Br)[C@H](C)OC
Product: Br.C=C/C(C)=C(/C)OC
Barrier: 44.1 ± 0.6 kcal/mol
Reaction energy: 15.7 ± 0.7 kcal/mol

Reactant: C=C[C@@](C)(Br)[C@H](C)OC
Product: Br.C=CC(=C)C(C)OC
Barrier: 46.4 ± 0.6 kcal/mol
Reaction energy: 18.1 ± 0.7 kcal/mol

Reactant: C=C[C@@](C)(Br)[C@H](C)OC
Product: Br.C=C=C(C)C(C)OC
Barrier: 55.2 ± 2.1 kcal/mol
Reaction energy: 29.2 ± 0.7 kcal/mol

Reactant: C=C[C@@](C)(Br)[C@H](C)OC
Product: C=CC(C)(Br)C=C.CO
Barrier: 68.9 ± 0.6 kcal/mol
Reaction energy: 18.8 ± 0.6 kcal/mol

Reactant: C=C[C@@](C)(Br)[C@H](C)OC
Product: C[C@@H]1CO[C@@H](C)[C@]1(C)Br
Barrier: 92.3 ± 0.7 kcal/mol
Reaction energy: -22.2 ± 0.6 kcal/mol